Lowest calculated barriers found (electronic energies, gas phase; reactants and products apart; closed-shell steps only; from a machine-learned potential)

reaction, barrier, reaction energy (eV)
FC1C=CC=C1>>FC1=CC=CC1  1.31 ± 0.02  -0.19 ± 0.02
FC1C=CC=C1>>C1=CC=CC=1.F  4.28 ± 0.09  3.29 ± 0.09
C=C(O)C1O[C@@H](C)[C@H](C)O1>>CC(=O)C1O[C@@H](C)[C@H](C)O1  2.67 ± 0.02  -0.40 ± 0.02
C=C(O)C1O[C@@H](C)[C@H](C)O1>>C#CC1O[C@@H](C)[C@H](C)O1.O  3.64 ± 0.02  1.49 ± 0.02
C=C(O)C1O[C@@H](C)[C@H](C)O1>>C[C@@H]1O[C@H]2O[C@]1(C)[C@@]2(C)O  3.81 ± 0.02  0.38 ± 0.02
CCC(=O)N=[N+]=[N-]>>CCc1nnno1  0.82 ± 0.02  0.57 ± 0.02
CCC(=O)N=[N+]=[N-]>>CCN=C=O.N#N  1.21 ± 0.02  -2.28 ± 0.02
CCC(=O)N=[N+]=[N-]>>CC=C=O.[N-]=[N+]=N  2.58 ± 0.02  1.57 ± 0.02
CCC(=O)N=[N+]=[N-]>>CC1NN=NC1=O  3.14 ± 0.02  0.15 ± 0.02
CCC(=O)N=[N+]=[N-]>>CC/N=N\N=C=O  3.25 ± 0.02  0.76 ± 0.02
CC1(CF)CC1.NC(F)C=C=O>>C[C@@]1(CF)CCC(=O)[C@H]1[C@@H](N)F  2.17 ± 0.04  -2.30 ± 0.04